Calculated reactions, lowest barriers found (electronic energies, gas phase; reactants and products apart; machine-learned potential, ±0.8 kcal/mol)

NC(=O)CC(=O)F.O=CO
  NC(=O)CC(O)(F)OC=O   Ea = 15.4 kcal/mol, reaction energy -3.1 kcal/mol
C=[N+](C)[O-].CS(=O)CC(=O)F
  C=NC.CS(=O)(=O)CC(=O)F   Ea = 37.5 kcal/mol, reaction energy -43.7 kcal/mol
  C=NOC(F)(CS(C)=O)OC   Ea = 59.7 kcal/mol, reaction energy -5.7 kcal/mol